[1,2] hydrogen shift, calculated (gas phase, electronic energies; closed-shell steps only; ±0.7 kcal/mol)

reaction energy, barrier in kcal/mol
- CC1=C(CF)SC1 → CC1[CH-][S+]=C1CF: 41, 58
- CC(C)(Cl)O[BH2-]/C=[N+](\O)[SiH3] → CC(C)(Cl)OBCN(O)[SiH3]: -15, 8
- CC[C@H]1C=NC[C@@]1(C)CC → CC[C@H]1[C]NC[C@@]1(C)CC: 33, 79
- CC1OB1C(=O)Cl → CC1=[O+][BH-]1C(=O)Cl: 11, 57
- CSC(=C=O)/N=N/N=N/S → CS/C(C#[O+])=N\N=N\N[S-]: 2, 51
- CC1=C(C(C)N)CNC1 → CC1=C(C(C)N)[CH-][NH2+]C1: 49, 77